Calculated reactions, lowest barriers found (gas phase, no zero-point energy; products apart; closed-shell steps only; from a machine-learned potential)

Reactions of CC1=CCSC1(C)Cl

| product | barrier (kJ/mol) | reaction energy (kJ/mol) |
|---|---|---|
| Cc1ccsc1C.Cl | 108 ± 2 | -3 ± 2 |
| C=C1SCC=C1C.Cl | 123 ± 2 | 57 ± 2 |
| C=CC(C)(Cl)C(C)=S | 224 ± 3 | 85 ± 2 |
| C.Cc1ccsc1Cl | 332 ± 2 | 26 ± 2 |


Reactions of CN/C(C#N)=C\N

| product | barrier (kJ/mol) | reaction energy (kJ/mol) |
|---|---|---|
| C=[NH+][C-](C#N)CN | 256 ± 2 | 108 ± 2 |


Reactions of C=C=C=C(O)OC(C)(C)N

| product | barrier (kJ/mol) | reaction energy (kJ/mol) |
|---|---|---|
| C=C(C)N.C=C=CC(=O)O | 89 ± 3 | -63 ± 3 |


Reactions of CSC1CC=C=C(Cl)O1

| product | barrier (kJ/mol) | reaction energy (kJ/mol) |
|---|---|---|
| C=CC#CCl.CSC=O | 166 ± 3 | -7 ± 3 |
| CSC(=O)CCC#CCl | 210 ± 3 | -127 ± 3 |
| CS.ClC1=C=CC=CO1 | 263 ± 3 | 69 ± 3 |


Reactions of C=C1CO[SiH2]CC1(C)N

| product | barrier (kJ/mol) | reaction energy (kJ/mol) |
|---|---|---|
| C=[SiH]OC/C(C)=C(/C)N | 296 ± 3 | 136 ± 3 |
| C=C1CO[SiH2]CC1=C.N | 300 ± 3 | 75 ± 3 |
| C=C(CO[SiH2]C)C(C)=N | 339 ± 9 | 34 ± 3 |


Reactions of COB1C=C1/N=C\P

| product | barrier (kJ/mol) | reaction energy (kJ/mol) |
|---|---|---|
| COB=C/C=N/C=P | 147 ± 2 | 16 ± 2 |
| P/C=N\C=C\B1CO1 | 247 ± 2 | -10 ± 2 |